[1,2] shift of a group: 5 computed examples (electronic energies, gas phase; closed-shell steps only)

(reaction energy, barrier; kcal/mol)
C[Si](C)(C)ON1CC1 | C[Si](C)(C)[N+]1([O-])CC1 | 29 ± 1 | 30 ± 1
C=C(O)Br | O[C]CBr | 38 ± 1 | 62 ± 1
CCCC(OC)SNO | CCCC(OC)[NH+](O)[S-] | 8 ± 1 | 54 ± 1
FC1([SiH3])N2BCN21 | F[C-]1N2BC[N+]12[SiH3] | 34 ± 1 | 38 ± 1
CCC1(C)NC(=O)NNO1 | CCC1(C)NC(=O)N[NH+]1[O-] | 14 ± 1 | 61 ± 2